Easiest reactions found, calculated (electronic energies, gas phase; reactants and products apart; closed-shell steps only)

**Cl.FC(F)(F)/C=C\CCl**

| product | barrier (kcal/mol) | reaction energy (kcal/mol) | kind |
|---|---|---|---|
| FC(F)(F)CC(Cl)CCl | 41.2 ± 0.6 | -22.6 ± 0.6 | addition |
| FC(F)(F)C(Cl)CCCl | 49.7 ± 0.6 | -21.3 ± 0.6 | addition |


**COC(=O)/C=C\CCl.O=CO**

| product | barrier (kcal/mol) | reaction energy (kcal/mol) | kind |
|---|---|---|---|
| COC(=O)C(/C=C/Cl)C(O)O | 40.0 ± 0.8 | -0.8 ± 0.8 | addition |
| COC(=O)CC(CCl)OC=O | 53.0 ± 0.8 | -16.6 ± 0.8 | addition |
| COC(=O)C(CCCl)OC=O | 60.0 ± 0.8 | -14.4 ± 0.8 | addition |


**O=[N+]([O-])/C=C/CCl.[N-]=[N+]=N**

| product | barrier (kcal/mol) | reaction energy (kcal/mol) | kind |
|---|---|---|---|
| O=[N+]([O-])[C@@H]1N=NN[C@H]1CCl | 17.7 ± 0.7 | -22.6 ± 0.7 | [3+2] cycloaddition |
| O=[N+]([O-])[C@@H]1NN=N[C@H]1CCl | 19.5 ± 0.7 | -27.7 ± 0.7 | [3+2] cycloaddition |
| [N-]=[N+]=NC(CCCl)[N+](=O)[O-] | 31.0 ± 0.7 | -20.6 ± 0.7 | addition |
| N#N.O=[N+]([O-])[C@@H]1N[C@H]1CCl | 34.8 ± 0.7 | -57.6 ± 0.7 |  |


**C=P.ClC/C=C/Oc1ccccc1**

| product | barrier (kcal/mol) | reaction energy (kcal/mol) | kind |
|---|---|---|---|
| ClC/C=C/O[C@]12C=C[C@H](C=C1)CP2 | 18.6 ± 0.9 | -3.9 ± 0.9 | [4+2] cycloaddition |
| C=PC(CCl)COc1ccccc1 | 31.4 ± 0.9 | -26.0 ± 0.9 | addition |
| C=PC1CC=CC=C1O/C=C/CCl | 49.9 ± 1.1 | 4.8 ± 0.9 | addition |


**C1=CCC=C1.O/C=C\CCl**

| product | barrier (kcal/mol) | reaction energy (kcal/mol) | kind |
|---|---|---|---|
| OC(/C=C\Cl)C1CC=CC1 | 35.5 ± 0.7 | -16.5 ± 0.7 | addition |
| ClC/C=C\OC1C=CCC1 | 46.8 ± 0.7 | -11.7 ± 0.7 | addition |


**CNCC(C)(N)C=O**

| product | barrier (kcal/mol) | reaction energy (kcal/mol) | kind |
|---|---|---|---|
| C/C([NH3+])=C\[O-].C=NC | 55.8 ± 0.6 | 68.7 ± 0.6 |  |
| CNC[C@@]1(C)N[C@@H]1O | 62.3 ± 0.6 | 18.9 ± 0.6 |  |
| CN/C=C(\C)C=O.N | 69.0 ± 0.6 | 4.9 ± 0.6 | loss of ammonia |


**CP(C)C.O=[N+]([O-])/C=C\CCl**

| product | barrier (kcal/mol) | reaction energy (kcal/mol) | kind |
|---|---|---|---|
| CP(C)(C)=O.O=N/C=C\CCl | 28.8 ± 0.8 | -45.0 ± 0.8 | substitution at oxygen |


**C[C@@H]1C=C[C@@H](C)CC1**

| product | barrier (kcal/mol) | reaction energy (kcal/mol) | kind |
|---|---|---|---|
| C/C=C\C=C\C.C=C | 71.6 ± 0.4 | 43.4 ± 0.3 | retro-[4+2] cycloaddition |